Computed activation energies (gas phase, electronic energies; closed-shell steps only; ±0.6 kcal/mol)

reaction, barrier (kcal/mol)
COC(=O)SC(C)CO>>CC1COC(=O)S1.CO  50.9
COC(=O)SC(C)CO>>COC(=O)OCC(C)S  54.6
COC(=O)SC(C)CO>>C=CCO.COC(O)=S  58.0
COC(=O)SC(C)CO>>C/C=C/O.COC(O)=S  58.9
COC(=O)SC(C)CO>>COC(C)CO.O=C=S  70.3
COC(=O)SC(C)CO>>C=O.CCSC(=O)OC  96.5
CC#CO/C(CON)=N\C>>CC=C=O.CN=C=CON  42.6
C=C=C(S)C(C)OCC>>C=C/C(S)=C/C.CC=O  45.3
C=C=C(S)C(C)OCC>>C=C/C(S)=C\C.CC=O  46.6
C=C=C(S)C(C)OCC>>C=CC(=S)C(C)OCC  47.4
C=C=C(S)C(C)OCC>>C=C=C(S)C=C.CCO  71.7
C=C=C(S)C(C)OCC>>C.C=C=C([S-])/C=[O+]\CC  76.4
N#CC1=NNC=CC1(P)NO>>N#Cc1n[nH]ccc1=P.NO  46.7
N#CC1=NNC=CC1(P)NO>>N#CC#N.N=C/C=C(\P)NO  56.8
N#CC1=NNC=CC1(P)NO>>N#C[C@@H]1N=[NH+][CH-][C@H]2N(O)[C@@]12P  60.6
N#CC1=NNC=CC1(P)NO>>ONC12C=CNN=C1[C]NP2  63.6
N#CC1=NNC=CC1(P)NO>>N=C1ONC2(P)C=CNN=C12  69.0